Calculated reaction energies (gas phase, electronic energies; products apart; closed-shell steps only; machine-learned potential)

C/C(Cl)=C(\F)C(C)(O)S

| product | reaction energy (kJ/mol) |
|---|---|
| CC(=S)/C(F)=C(/C)Cl.O | 41 ± 3 |
| C/C(Cl)=C\F.CC(O)=S | 25 ± 3 |


COC1=CCCN=N1

| product | reaction energy (kJ/mol) |
|---|---|
| C=C/C(=N\N=C)OC | -3 ± 2 |
| COC1=NN=CCC1 | -73 ± 2 |
| COC1=NNCC=C1 | -54 ± 2 |
| COC1=NN2CC2C1 | 0 ± 2 |
| COC1=CCC=[NH+][N-]1 | 26 ± 2 |
| CO[C@H]1[C@@H]2CC=NN21 | 31 ± 2 |


C[C@H]1C[C@](N)(O)C[C@@H]1O

| product | reaction energy (kJ/mol) |
|---|---|
| C[C@H]1CC(=O)C[C@@H]1O.N | 20 ± 3 |
| C[C@H]1CC(=N)C[C@@H]1O.O | 42 ± 3 |
| C[C@H]1CC(N)=C[C@@H]1O.O | 46 ± 3 |
| CC1=CCC(N)(O)C1.O | 36 ± 3 |
| C[C@@H](CC(N)=O)[C@H](C)O | -57 ± 3 |
| C[C@H](C=O)C[C@](C)(N)O | 20 ± 3 |
| C[C@@H](CC(=N)O)[C@H](C)O | -1 ± 3 |


CC[C@](C)(Br)[C@@H](C)CNC

| product | reaction energy (kJ/mol) |
|---|---|
| Br.CC/C(C)=C(/C)CNC | 89 ± 3 |
| C=C(C)C(C)(Br)CC.CN | 66 ± 3 |
| C=C.CNC[C@H](C)[C@@H](C)Br | 111 ± 3 |


OC1=NOCCS1

| product | reaction energy (kJ/mol) |
|---|---|
| O=C1NOCCS1 | -32 ± 2 |
| O=C=NOCCS | 58 ± 2 |
| N=C(O)SCC=O | -135 ± 2 |
| C=C.O=NC(O)=S | 183 ± 9 |
| C=CS/C(O)=N\O | 56 ± 2 |
| C=CONC(O)=S | 46 ± 2 |


COC(O)PCCNO

| product | reaction energy (kJ/mol) |
|---|---|
| CO.O=CPCCNO | 73 ± 3 |
| CO/C=P/CCNO.O | 87 ± 3 |
| COC(O)PCC=N.O | -94 ± 3 |


CCCC(C)(N)BO

| product | reaction energy (kJ/mol) |
|---|---|
| CCC[BH-](O)C(C)=[NH2+] | 70 ± 2 |
| CC/C=C(\C)[BH-]([NH3+])O | 18 ± 2 |
| CCCC1([NH3+])C[BH-]1O | 177 ± 2 |
| CC(=[NH2+])B[O-].CCC | 134 ± 2 |
| C=C(BO)CCC.N | 53 ± 2 |


C[C@H]1CCC(=O)[C@@H]1N(C)N

| product | reaction energy (kJ/mol) |
|---|---|
| CC1C=C(O)CC1.CN=N | 108 ± 3 |
| CC1CCC(O)=C1N(C)N | 42 ± 3 |
| C=N[C@H]1C(=O)CC[C@@H]1C.N | -32 ± 3 |
| C=CCC/C(O)=C\N(C)N | 146 ± 3 |
| CC(CC=C=O)CN(C)N | 103 ± 3 |


CC[CH+]Br

| product | reaction energy (kJ/mol) |
|---|---|
| C[CH+]CBr | 22 ± 1 |
| CC1C[Br+]1 | -46 ± 1 |
| C[C+](C)Br | -53 ± 1 |


CC[CH+]c1ccc(Cl)cc1

| product | reaction energy (kJ/mol) |
|---|---|
| C[CH+]Cc1ccc(Cl)cc1 | 105 ± 3 |
| CC1CC12C=C[C+](Cl)C=C2 | 27 ± 3 |
| C[C+](C)c1ccc(Cl)cc1 | -26 ± 3 |
| CCC1C(Cl)=C[CH+]C12C=C2 | 241 ± 3 |


CC[CH+]Cl

| product | reaction energy (kJ/mol) |
|---|---|
| C[CH+]CCl | 23 ± 1 |
| C[C+](C)Cl | -60 ± 1 |


O=NOC[SiH3]

| product | reaction energy (kJ/mol) |
|---|---|
| C=O.O=N[SiH3] | 66 ± 8 |
| N=O.O=C[SiH3] | 79 ± 8 |
| C1O[SiH2]1.N=O | 45 ± 8 |
| C1ONO[SiH2]1 | -73 ± 2 |